Calculated reactions, lowest barriers found (gas phase, no zero-point energy; products apart; closed-shell steps only; machine-learned potential)

product, barrier, reaction energy (kJ/mol)

**C/C=C\S/C(O)=C\C**
C/C=C([O-])\[S+]=C/CC	155 ± 2	95 ± 2
C=C[C@@]1(O)S[C@H]1CC	180 ± 2	-10 ± 2
C=C[C@@H]1S[C@]1(O)CC	202 ± 3	-13 ± 2
C/C=C\S.CC=C=O	207 ± 2	70 ± 2
C/C=C\SC(=O)CC	217 ± 2	-81 ± 2

* * *

**FC#CC1CCS1**
FC1=C=CCCS1	178 ± 2	-61 ± 2
F[C]C1=CCCS1	199 ± 2	5 ± 2
C=CC#CF.C=S	209 ± 9	115 ± 2
FC=C=CCC=S	232 ± 2	-52 ± 2

* * *

**CC#CCC(Cl)/C=C\C**
C=C/C=C/CC#CC.Cl	179 ± 3	69 ± 3
C=C/C=C/Cl.CC#CC	294 ± 9	91 ± 3
C=C=CC.CC=C=CCl	311 ± 3	171 ± 3

* * *

**C=CSC(=S)CCl**
ClC[C-]1SCC=[S+]1	126 ± 2	85 ± 2
C/C=[S+]\C([S-])=C/Cl	226 ± 2	121 ± 2
C=CS/C(S)=C\Cl	228 ± 2	36 ± 2
C#C.S=C(S)CCl	257 ± 2	163 ± 2

* * *

**COC(C)(C)OC(C)C=C=N**
C=C(C)OC.CC(O)C=C=N	250 ± 3	75 ± 3
COC(C)(C)OC(C)CC#N	283 ± 3	-107 ± 3
C#CN.C=COC(C)(C)OC	287 ± 3	154 ± 3
C.COC(C)(C)O/C=C/C#N	338 ± 3	-29 ± 3
C.CC(=O)C=C=N.CC(C)=O	355 ± 3	-11 ± 3
C.COC(C)(C)O/C=C\C#N	366 ± 3	-29 ± 3
C=O.CC(C)OC(C)C=C=N	405 ± 9	70 ± 3

* * *

**CO[C@@H](C)[C@@]1(C)CO[C@@]1(C)O**
CO[C@@H](C)[C@@](C)(CO)C(C)=O	165 ± 2	-44 ± 2
CO[C@@H](C)[C@@H](C)COC(C)=O	338 ± 2	-93 ± 2

* * *

**NN(S)C1(CCl)CNOC1**
[NH3+]N([S-])C1(CCl)CNOC1	130 ± 3	79 ± 3
ClCC1=CNOC1.NNS	307 ± 3	86 ± 3

* * *

**CC1(C#N)[BH2-][NH2+]C1**
BC(C)(C#N)CN	88 ± 2	75 ± 2
BNCC(C)C#N	309 ± 2	-86 ± 2
C#N.CC1=[BH-][NH2+]C1	393 ± 2	181 ± 2